Lowest calculated barriers found (electronic energies, gas phase; products apart; machine-learned potential)

From CCC(C)C(C)(C)PCBr

| product | barrier (kcal/mol) | reaction energy (kcal/mol) |
|---|---|---|
| C=[PH](Br)C(C)(C)C(C)CC | 45.1 ± 0.7 | 5.9 ± 0.7 |
| C.CCC(C)/C(C)=P/CBr | 84.9 ± 2.1 | 14.9 ± 0.7 |